Easiest reactions found, calculated (gas phase, no zero-point energy; from a machine-learned potential)

Oc1cs[nH]c1=S

| product | barrier (kcal/mol) | reaction energy (kcal/mol) | kind |
|---|---|---|---|
| Oc1csnc1S | 39.6 ± 0.5 | 1.9 ± 0.5 | [1,3] hydrogen shift |
| N=C(S)C(=O)C=S | 44.1 ± 2.1 | 24.1 ± 0.5 |  |
| Oc1c[sH+]nc1[S-] | 60.2 ± 0.5 | 36.7 ± 0.5 | [1,2] hydrogen shift |
| O/C(C=S)=C1/NS1 | 60.9 ± 0.5 | 50.8 ± 0.5 | [1,5] shift of a group |
| O=C=CSN[C]S | 69.1 ± 0.5 | 61.0 ± 0.5 |  |
| O=C1C=[S+]NC1[S-] | 70.5 ± 2.1 | 59.0 ± 2.1 | [1,3] hydrogen shift |
| O[C@]12[C]NS[C@H]1S2 | 91.9 ± 2.1 | 55.1 ± 0.5 |  |